Loss of hydrogen cyanide, calculated reaction energy (gas phase, electronic energies; products apart; closed-shell steps only; ±0.6 kcal/mol)

(reaction energy; kcal/mol)
C=C=CC(N)(N=C)C(=C)Br>>C#N.C=C=C/C(N)=C(\C)Br  -7.7
CN=C=C=CC=N>>C#C/C=N/C.C#N  6.4
C=N[C@H](C)C1=C[C@H](C)C1>>C#N.CC=C1CC(C)C1  0.1
C=C=C(C=C)N=C>>C#N.C=CC#CC  0.2
C=C=C(C=C)N=C>>C#N.C=C=C=CC  10.8
CS/C(C)=C/CC#N>>C#N.C=CC(=C)SC  26.2
C=CN(C)C(Cl)=C=N>>C#N.C=CN(C)[C]Cl  20.4
C=N/C(C)=N\C(=O)C(C)(C)O>>C#N.C/C=N/C(=O)C(C)(C)O  9.8
COC/C=C\C=C\CC#N>>C#N.C=C=C/C=C\COC  41.8
CN=C=C=CC=N>>C#N.C=C=C=NC  12.7